Retro-[2+2] cycloaddition, calculated barrier (electronic energies, gas phase; closed-shell steps only; from a machine-learned potential)

(barrier; eV)
- C=C1CC(SNC)C1=O → C=C=C=O.C=CSNC: 2.77 ± 0.03
- CN1CNC1S → C/N=C\S.C=N: 2.21 ± 0.02
- N=C1CNC1(N)CO → C=N.N=C=C(N)CO: 3.69 ± 0.02
- CC[C@H]1OC[C@]1(Br)SSC → C=C(Br)SSC.CCC=O: 2.46 ± 0.03
- NSC1=NCC1Cl → C=CCl.N#CSN: 2.43 ± 0.09
- C/C=C1\C(=O)C[C@H]2CN[C@@]12C → C/C=C1\C(=O)CC=C1C.C=N: 2.21 ± 0.09